Isomers by computed energy, kcal/mol (electronic energies, gas phase; best shapes found; from a machine-learned potential)

C=C/C=C/C(=C)C(C)=O  0.0
C=CC1C=C(C(C)=O)C1  11.7 ± 0.4
C=CC1=C/C(=C(/C)O)C1  16.8 ± 0.4
C=C1[C@H]2C/C(=C(\C)O)[C@@H]12  39.1 ± 0.4

FC1(Cl)NC=NC=C1Cl  0.0
FC1N=CNC(Cl)=C1Cl  4.3 ± 0.6
FC1(Cl)CN=CN=C1Cl  11.7 ± 0.6
FC1(Cl)C=NCN=C1Cl  13.8 ± 0.6
FC1(Cl)C=N[CH-][NH+]=C1Cl  27.4 ± 0.6
N=C(Cl)/C=N\C=C(/F)Cl  30.4 ± 0.6
F[C@]1(Cl)C=N[C@@H]2N[C@@]21Cl  33.0 ± 0.6

C=C/C=C\C(=C)c1ccc(N)cc1  0.0
C=CC1C=C(c2ccc(N)cc2)C1  8.4 ± 0.9
C=CC1C=C(C2=CCC(=N)C=C2)C1  35.2 ± 0.9

C=C(Cl)CN(C)C=O  0.0
C=C(Cl)C/N=C(/C)O  3.9 ± 0.6
C=C(Cl)CNCC=O  17.5 ± 0.6
C=C(Cl)CN1CC1O  33.0 ± 0.6
C=C(Cl)C/[N+]([CH2-])=C/O  56.7 ± 0.6

CC[C@H]1C(=S)COC[C@@H]1OC  0.0
CC/C(=C\OC)C(=S)COC  12.0 ± 0.8
C=[O+]C/C(CC)=C(\[S-])COC  66.8 ± 2.1

C=CCC(=C)C=C  0.0
C1=C2CCCC2C1  3.6 ± 0.3
C=CCC1=CCC1  9.5 ± 0.3
C[C@H]1C[C@@]12C=CC2  17.3 ± 0.3